Calculated start, saddle point and product (gas phase, no zero-point energy; ±0.018 eV)

C=NCNN=S → C=NC/N=N/S ([1,3] hydrogen shift)

Start (Å)
C -1.366 -0.741 0.779
N -0.422 -1.449 0.317
C 0.699 -0.799 -0.334
N 0.596 0.624 -0.562
N 1.001 1.456 0.353
S 0.751 3.023 0.103
H -2.187 -1.247 1.274
H -1.401 0.346 0.717
H 0.843 -1.282 -1.299
H 1.584 -0.968 0.275
H 0.107 1.005 -1.370

Saddle point (Å), 1.30 eV above the start
C -1.394 -0.832 0.715
N -0.422 -1.519 0.274
C 0.724 -0.848 -0.292
N 0.579 0.595 -0.481
N 1.118 1.374 0.363
S 0.694 2.913 -0.129
H -2.236 -1.362 1.144
H -1.435 0.257 0.695
H 0.918 -1.285 -1.270
H 1.583 -1.024 0.355
H 0.075 1.700 -1.119

Product (Å), 0.07 eV from the start
C -1.434 -1.078 0.645
N -0.326 -1.652 0.412
C 0.776 -0.884 -0.114
N 0.439 0.499 -0.488
N 1.166 1.314 0.102
S 0.872 2.962 -0.259
H -2.240 -1.678 1.051
H -1.626 -0.023 0.456
H 1.118 -1.377 -1.025
H 1.586 -0.891 0.618
H -0.127 2.779 -1.143

Bond lengths, start to saddle to product (Å; atoms in order): N4-H11 1.02, 1.37, 2.44; S6-H11 2.58, 1.68, 1.35